Loss of hydrogen sulfide, calculated reaction energy and barrier (gas phase, electronic energies; products apart; closed-shell steps only; machine-learned potential)

reaction energy, barrier in kcal/mol
CC1=C(N(C)F)CC(N)(S)N1 → CC1=C(N(C)F)CC(=N)N1.S: 7 ± 1, 31 ± 1
C[C@@](O)(CO)[C@H](N)S → CC(O)(C=N)CO.S: 17 ± 1, 50 ± 1
FC/C=C\CS → C=C/C=C/F.S: 16 ± 1, 55 ± 1
CC/C=C/CS → C=C/C=C\C.S: 18 ± 1, 68 ± 1
SC/C=C/C1CC1 → C=C=CC1CC1.S: 32 ± 1, 69 ± 2
O=CC1(CCS)C=C1 → C=CC1(C=O)C=C1.S: 21 ± 1, 73 ± 1